Easiest reactions found, calculated (gas phase, electronic energies; relative to the pair in contact; ±0.6 kcal/mol)

reactant: C#CCCN=C=O.[BH4-]
product: [BH3-]N(C=O)CCC#C
barrier: 17.8 kcal/mol
reaction energy: -33.8 kcal/mol